Easiest reactions found, calculated (gas phase, electronic energies; reactants and products apart; closed-shell steps only; machine-learned potential)

reaction, reaction energy, barrier (kcal/mol)
CC(C)(C)O[N+](=O)/C=C/CCl >> COC(C)(C)[N+](=O)/C=C/CCl  -11.6 ± 0.8  63.8 ± 0.8
CC1(O)C=CN1.N/N=C1/[C@H]2O[C@@H]12 >> C[C@@]1(O)C[C@@H](N/N=C2/[C@H]3O[C@@H]23)N1  -30.6 ± 0.9  44.4 ± 0.9
CB1C[C@@H](C#CBr)C[C@H]1F >> C=C(C#CBr)CC(F)BC  22.0 ± 0.7  43.5 ± 0.7
CB1C[C@@H](C#CBr)C[C@H]1F >> CB1[C@H](F)C[C@@H]2/C(=C\Br)[C@H]12  -5.6 ± 0.7  72.9 ± 2.1
CB1C[C@@H](C#CBr)C[C@H]1F >> C=C(C#CBr)CB(C)CF  12.5 ± 0.7  82.0 ± 0.7
CO[C@@H](C)[C@](N)(O)CS >> COC(C)C(=O)CS.N  12.7 ± 0.6  40.0 ± 0.6
CO[C@@H](C)[C@](N)(O)CS >> COC(C)C(=N)CS.O  14.8 ± 0.6  57.3 ± 0.6
CO[C@@H](C)[C@](N)(O)CS >> COC(C)/C(O)=C/S.N  16.9 ± 0.6  68.3 ± 0.7
CO[C@@H](C)[C@](N)(O)CS >> CCOC.NC1(O)CS1  27.5 ± 0.6  69.0 ± 0.6
CO[C@@H](C)[C@](N)(O)CS >> COC(C)C(N)=O.CS  0.1 ± 0.6  72.6 ± 0.7
CO[C@@H](C)[C@](N)(O)CS >> CCOC.NC(=O)CS  2.5 ± 0.6  83.3 ± 0.6
C=CC(O)(O)F.N=CC(=O)CF >> N=C/C(=C\F)OCCC(O)(O)F  -6.6 ± 0.9  39.8 ± 0.8
C=CC(O)(O)F.N=CC(=O)CF >> N=C=C(CF)OCCC(O)(O)F  3.2 ± 0.9  48.1 ± 0.8
NCC1(NSN)CO1 >> NC/C(CO)=N\SN  -11.1 ± 0.6  39.2 ± 0.6
NCC1(NSN)CO1 >> NCC(C=O)NSN  -11.8 ± 0.6  45.1 ± 0.6
NCC1(NSN)CO1 >> N/C=C(/CO)NSN  -10.6 ± 0.6  53.8 ± 0.6
NCC1(NSN)CO1 >> N.NCC1(N=S)CO1  34.8 ± 2.1  57.9 ± 0.6
NCC1(NSN)CO1 >> NSNC1(N)COC1  4.6 ± 0.6  65.1 ± 0.6
C=C([SiH3])C(N)=C=CC >> C=C([SiH2-])C(=[NH2+])/C=C/C  19.0 ± 2.1  36.7 ± 0.7
C=C([SiH3])C(N)=C=CC >> C=C([SiH2-])C(=[NH2+])/C=C\C  22.1 ± 2.1  36.8 ± 0.7
C=C([SiH3])C(N)=C=CC >> C=CC1=C(N)C1(C)[SiH3]  15.9 ± 0.6  51.3 ± 0.6
C=C([SiH3])C(N)=C=CC >> C=C([SiH3])C(=N)/C=C\C  -16.1 ± 0.6  58.1 ± 0.6
C=C([SiH3])C(N)=C=CC >> C/C=C1/C(=N)C1(C)[SiH3]  11.4 ± 0.6  66.3 ± 0.7
C=C([SiH3])C(N)=C=CC >> CC#C/C(N)=C(/C)[SiH3]  -5.3 ± 0.6  66.5 ± 0.6
C=C([SiH3])C(N)=C=CC >> C/C=C1/CC([SiH3])C1=N  -12.2 ± 0.6  80.0 ± 0.6
C=C(CC(C)(N)F)ON >> C=C(/C=C(\C)N)ON.F  18.8 ± 0.6  42.9 ± 0.6
C=C(CC(C)(N)F)ON >> C=C(CC(C)=N)ON.F  15.9 ± 0.6  44.2 ± 0.6
C=C(CC(C)(N)F)ON >> C[C@@]1(F)C[C@@](C)(ON)N1  3.2 ± 0.6  63.6 ± 0.7
C/N=C(\Cl)C=N.CC(P)CF >> C/N=C(/C=N)PC(C)CF.Cl  -3.9 ± 0.8  54.7 ± 0.8
C=C[SiH2]CC/C=C/F >> FC1C=CC[SiH2]CC1  -22.4 ± 0.6  44.9 ± 0.6
O=C1O[C@@H](F)CN[C@@H]1F >> F.O=C1C=NCC(F)O1  8.9 ± 0.6  46.6 ± 0.6
O=C1O[C@@H](F)CN[C@@H]1F >> O=CCNC(F)C(=O)F  8.3 ± 0.6  54.0 ± 0.7
O=C1O[C@@H](F)CN[C@@H]1F >> F.O=C1OC=CNC1F  12.1 ± 0.6  63.7 ± 0.6
O=C1O[C@@H](F)CN[C@@H]1F >> O=CC(F)NCC(=O)F  8.4 ± 0.6  71.4 ± 0.6
O=C1O[C@@H](F)CN[C@@H]1F >> O=C(O)C(F)N/C=C/F  10.5 ± 0.6  75.6 ± 0.6
O=C1O[C@@H](F)CN[C@@H]1F >> O[C@]12O[C@@H](F)CN1[C@@H]2F  32.4 ± 0.6  79.2 ± 0.6
O=C1O[C@@H](F)CN[C@@H]1F >> O=C(O)C(F)N/C=C\F  8.3 ± 0.6  80.5 ± 0.7
NCC(=C=O)O/C=N\N >> N=N[C@@H]1O[C@@H](CN)C1=O  -1.7 ± 0.6  49.3 ± 0.6